Calculated barriers (electronic energies, gas phase; relative to separate molecules; closed-shell steps only)

B[C@]1(C)CCN[O:1][C@H:2]1[OH:3] → BC(C)(CCN[OH:1])[CH:2]=[O:3] (rearrangement): broken O1-C2, O3-H4; formed O1-H4; Ea = 48.9 ± 0.6 kcal/mol

C[C@H]1CC[C@@:1]1(C=[S:2])[O:3][NH2:4] → CC1CC/[C:1]1=C/[SH:2].[O:3]=[NH:4] (fragmentation): broken C1-O3, N4-H5; formed S2-H5; Ea = 38.9 ± 0.6 kcal/mol

C[C@@]1([C@@H:1]2N[C@@H:2]2Cl)CO1 → CC1(/[CH:1]=[NH+]\[CH-:2]Cl)CO1 (ring opening): broken C1-C2; Ea = 44.5 ± 0.6 kcal/mol

C[C@@]1([C@@H]2[NH:1][C@@H:2]2[Cl:3])CO1 → C[C@@]1([C@@H]2[N:1]=[CH:2]2)CO1.[ClH:3] (loss of hydrogen chloride): broken N1-H4, C2-Cl3; formed Cl3-H4; Ea = 53.6 ± 0.6 kcal/mol

Cl[C@H]1N[C@H]1[C@:2]1([CH3:1])C[O:3]1 → Cl[C@H]1N[C@H]1[C:2](C[OH:3])=[CH2:1] (rearrangement): broken C1-H4, C2-O3; formed O3-H4; Ea = 62.0 ± 0.6 kcal/mol

C[C@@]1([C@@H:1]2[NH:2][C@@H:3]2Cl)CO1 → CC1([C:1](=[NH:2])[CH2:3]Cl)CO1 (rearrangement): broken C1-H4, N2-C3; formed C3-H4; Ea = 68.7 ± 2.1 kcal/mol

C[C@@:1]1([C@@H:2]2N[C@@H]2Cl)C[O:3]1 → C/[C:1](C[OH:3])=[C:2]1/NC1Cl (rearrangement): broken C1-O3, C2-H4; formed O3-H4; Ea = 69.5 ± 0.6 kcal/mol

C[N:1]1[C@@H]2OC[C@@:2]21[OH:3] → C[NH:1]C1OC[C:2]1=[O:3] (rearrangement): broken N1-C2, O3-H4; formed N1-H4; Ea = 41.5 ± 0.5 kcal/mol

CN1[C@@H:1]2[O:2][CH2:3][C@:4]12O → CN([CH:1]=[O:2])[C:4](O)=[CH2:3] (rearrangement): broken C1-C4, O2-C3; Ea = 42.7 ± 0.5 kcal/mol

C[N:1]1[C@@H:2]2[O:3]C[C@:4]12O → C/[N:1]=[CH:2]/[C:4]1(O)C[O:3]1 (rearrangement): broken N1-C4, C2-O3; formed O3-C4; Ea = 43.7 ± 0.5 kcal/mol

CN1C(=S)[C:1]1=[O:2].COC(C)[SiH3:3] → CO[C@@H](C)[SiH2:3][O:2][C@@H:1]1C(=S)N1C (addition): broken Si3-H4; formed C1-H4, O2-Si3; Ea = 33.7 ± 0.8 kcal/mol

F/C([NH2:1])=[CH:2]/F.O[C@H]1[C@@H](S)[CH:4]=[CH:3]1 → O[C@H]1[C@@H](S)[CH2:4][C@H:3]1[C@H:2](F)C(F)=[NH:1] (addition): broken N1-H5; formed C2-C3, H5-C4; Ea = 28.5 ± 0.8 kcal/mol

F/C([NH2:1])=[CH:2]/F.O[C@H]1[C@@H](S)[CH:4]=[CH:3]1 → O[C@H]1[C@@H](S)[C@H:4]([C@H:2](F)C(F)=[NH:1])[CH2:3]1 (addition): broken N1-H5; formed C2-C4, H5-C3; Ea = 31.0 ± 0.8 kcal/mol